Calculated reaction energies (gas phase, no zero-point energy; reactants and products apart; closed-shell steps only; from a machine-learned potential)

Start: C[C@H]1C[C@H](CCN)[C@@]1(F)Cl
1. CC1=C(Cl)C(CCN)C1.F; energy change 67 ± 3 kJ/mol

* * *

Start: C=C(F)C(=C)CC(C)C
1. CC(C)CC1=C(F)CC1; energy change 34 ± 3 kJ/mol
2. CC1=C(F)CCC(C)C1; energy change -89 ± 3 kJ/mol
3. C/C(F)=C1\CCC(C)C1; energy change -66 ± 3 kJ/mol
4. C=C1C[C@H](C)C[C@@]1(C)F; energy change -69 ± 3 kJ/mol

* * *

Start: NC(N)=C(O)S
1. NC(=[NH2+])C(O)[S-]; energy change 6 ± 2 kJ/mol
2. NC(N)=C=S.O; energy change 110 ± 2 kJ/mol
3. N=C(N)C(O)=S.[H][H]; energy change 42 ± 2 kJ/mol
4. NC(N)=C=O.S; energy change 122 ± 2 kJ/mol
5. N=C(N)C(=O)S.[H][H]; energy change 40 ± 2 kJ/mol

* * *

Start: CCC1(C)COC1
1. C=C(C)CC.C=O; energy change 34 ± 1 kJ/mol

* * *

Start: COOC(C)=C=CBr
1. C=O.CC(=O)/C=C/Br; energy change -295 ± 2 kJ/mol
2. C=O.CC(=O)/C=C\Br; energy change -284 ± 2 kJ/mol

* * *

Start: CN(C)OSN.CNC#CN=O
1. C#CNC.CN(C)OSNN=O; energy change -5 ± 4 kJ/mol

* * *

Start: NC(=O)Br.ONCOP
1. Br.NC(=O)N(O)COP; energy change -33 ± 3 kJ/mol
2. NC(O)(Br)ONCOP; energy change 21 ± 3 kJ/mol

* * *

Start: C=C1CC=NC(O)C1=S
1. C=C(CC=N)C(=S)C=O; energy change 45 ± 3 kJ/mol
2. C=C([C]S)C/C=N\C=O; energy change 227 ± 3 kJ/mol
3. CC1=C(S)C(=O)N=CC1; energy change -91 ± 3 kJ/mol